Isomers, calculated energies in kJ/mol (gas phase, no zero-point energy; best shapes found; from a machine-learned potential, ±3 kJ/mol)

COC1OCB(Cl)CS1 < COC1=[S+]C[BH-](Cl)CO1 < COC1[O+]=C[BH-](Cl)CS1
0, 34, 116